Retro-[4+2] cycloaddition, calculated reaction energy and barrier (electronic energies, gas phase; products apart; closed-shell steps only; ±3 kJ/mol)

reaction energy, barrier in kJ/mol
CC1=C=C(BO)OCC1 → C=C(C)C#CBO.C=O: +9, 146
C/N=C1\CNC(C)=CS1 → C=C=NC.CC(=N)C=S: +171, 291
O=C1CN2C=C2C1=O → C=C=O.O=C=C1C=N1: +56, 169
CC1=C2C(N)=C(C)C2OCO1 → C=O.CC(=O)C1=CC(C)=C1N: +152, 183
FC1=C/C(=N/S)CCC1 → C=C.C=C(F)C=C=NS: +262, 345
NOC1CC=C=NO1 → C=CC#N.NOC=O: -310, 12